Easiest reactions found, calculated (gas phase, electronic energies; relative to the pair in contact; products in contact; from a machine-learned potential)

reaction, barrier, reaction energy (kcal/mol)
C=[N+]([O-])[O-].COP(=O)(OC)OC -> CC[N+](=O)[O-].COP(=O)([O-])OC | 16.0 ± 0.8 | -46.6 ± 0.8
C=[N+]([O-])[O-].COP(=O)(OC)OC -> COC[N+](=O)[O-].COP([O-])OC | 74.5 ± 2.2 | 32.0 ± 0.8